Lowest calculated barriers found (gas phase, electronic energies; reactants and products apart; closed-shell steps only; from a machine-learned potential, ±0.6 kcal/mol)

From CC(=O)OCN.S

| product | barrier (kcal/mol) | reaction energy (kcal/mol) | kind |
|---|---|---|---|
| CC(O)(S)OCN | 37 | 7 | addition |
| CC(=O)S.NCO | 43 | 11 |  |

* * *

From CC(C)COC(=O)CS

| product | barrier (kcal/mol) | reaction energy (kcal/mol) | kind |
|---|---|---|---|
| CC(C)CO.O=C1CS1 | 49 | 39 |  |
| C=C(C)C.O=C(O)CS | 55 | 14 |  |
| CC(C)CO/C(O)=C/S | 72 | 21 | [1,3] hydrogen shift |
| CC(C)CO.O=C=CS | 74 | 40 |  |
| C[C@H]1CO[C@@](O)(CS)C1 | 85 | 3 |  |

* * *

From CC(=O)c1ccc(N=[N+]=[N-])o1

| product | barrier (kcal/mol) | reaction energy (kcal/mol) | kind |
|---|---|---|---|
| CC(=O)C(=O)/C=C\C#N.N#N | 28 | -45 | loss of nitrogen |

* * *

From C[Si](C)(C)COC(=O)CCC#N

| product | barrier (kcal/mol) | reaction energy (kcal/mol) | kind |
|---|---|---|---|
| CC[Si](C)(C)OC(=O)CCC#N | 69 | -35 |  |
| C[Si](C)(C)CO.N#CCC=C=O | 78 | 46 |  |
| C[Si](C)(C)COC(=O)CC=C=N | 94 | 28 |  |
| CCC#N.C[Si]1(C)COC(=O)C1 | 109 | 14 |  |
| C[Si](C)(C)COCCC#N.[C-]#[O+] | 112 | 27 | loss of carbon monoxide |